COCOCCl with 9 partners: lowest computed barriers found (gas phase, no zero-point energy; reactants and products apart; closed-shell steps only; machine-learned potential)

| partner | products | barrier (kJ/mol) | reaction energy (kJ/mol) |
|---|---|---|---|
| 1-methoxybutadiene | CO/C=C\[C@@H](C)[C@H](OC)OCCl | 231 ± 9 | -100 ± 4 |
| silane | COCOC.[SiH3]Cl | 220 ± 2 | -137 ± 2 |
| water | COCOCO.Cl | 138 ± 2 | 7 ± 2 |
| hydrogen cyanide | COCOC(Cl)C=N | 328 ± 2 | -39 ± 2 |
| vinyl alcohol | COCOCCC=O.Cl | 143 ± 3 | -47 ± 3 |
| cyclopentadiene | COCO[C@@H](Cl)[C@H]1C=CCC1 | 220 ± 3 | -89 ± 3 |
| methyl vinyl ether | COC(CCOCCl)OC | 370 ± 3 | -91 ± 3 |
| methylborane | CBCl.COCOC | 93 ± 2 | -151 ± 2 |
| isoprene | C=C(C)C(CCl)COCOC | 224 ± 3 | -68 ± 3 |